Calculated reactions, lowest barriers found (gas phase, no zero-point energy; relative to the pair in contact; products in contact; from a machine-learned potential, ±0.7 kcal/mol)

Reactions of C=[NH2+].FCc1ccccc1
* FC[C@]12C=C[C@H](C=C1)C[NH2+]2, reaction energy 10.8 kcal/mol, barrier 24.8 kcal/mol
* FCC1=C[C@@H]2C=C[C@H]1C[NH2+]2, reaction energy 11.4 kcal/mol, barrier 25.7 kcal/mol
* NCF.[CH2+]c1ccccc1, reaction energy 22.8 kcal/mol, barrier 25.7 kcal/mol
* FCC1=C[C@@H]2C=C[C@H]1[NH2+]C2, reaction energy 10.3 kcal/mol, barrier 25.8 kcal/mol
* FC[C@]12C=C[C@H](C=C1)[NH2+]C2, reaction energy 13.1 kcal/mol, barrier 27.4 kcal/mol
* [NH3+]CC1C=CC=C/C1=C\F, reaction energy 12.3 kcal/mol, barrier 34.5 kcal/mol
* [NH2+]=CC1C=CCC(CF)=C1, reaction energy 13.3 kcal/mol, barrier 52.6 kcal/mol

Reactions of [N-]=[N+]=[N-].c1ccccc1
* C1=C[C@@H]2N=N[N-][C@@H]2C=C1, reaction energy 33.5 kcal/mol, barrier 43.2 kcal/mol

Reactions of CC#[O+].Sc1ccccc1
* CC1=[O+][C@H]2C=C[C@]1(S)C=C2, reaction energy 17.3 kcal/mol, barrier 23.1 kcal/mol
* C=C=O.[SH+]=C1C=CCC=C1, reaction energy 17.6 kcal/mol, barrier 23.7 kcal/mol